Calculated reactions, lowest barriers found (gas phase, electronic energies; relative to separate molecules)

Reactant: N=C=NCOC(F)(F)F.Oc1ccccc1
Product: N=C(NCOC(F)(F)F)C1C=CC=CC1=O
Reaction energy: -8.8 ± 1.1 kcal/mol
Barrier: 25.9 ± 1.1 kcal/mol

* * *

Reactant: N=C=NCCC(=O)O.Oc1ccccc1
Product: N=C(NCCC(=O)O)C1C=CC=CC1=O
Reaction energy: -4.6 ± 1.1 kcal/mol
Barrier: 24.7 ± 1.1 kcal/mol

Reactant: N=C=NCCC(=O)O.Oc1ccccc1
Product: N/C(=N/CCC(=O)O)Oc1ccccc1
Reaction energy: -17.8 ± 1.1 kcal/mol
Barrier: 31.3 ± 1.1 kcal/mol

Reactant: N=C=NCCC(=O)O.Oc1ccccc1
Product: N/C(=N\CCC(=O)O)C1C=CC=CC1=O
Reaction energy: -7.6 ± 1.1 kcal/mol
Barrier: 32.1 ± 1.1 kcal/mol

Reactant: N=C=NCCC(=O)O.Oc1ccccc1
Product: N=C(/N=C/CC(=O)O)[C@H]1C=CC=C[C@@H]1O
Reaction energy: 14.5 ± 1.1 kcal/mol
Barrier: 55.5 ± 1.1 kcal/mol

* * *

Reactant: N=C=NCCl.Oc1ccccc1
Product: N=C(NCCl)C1C=CC=CC1=O
Reaction energy: -8.6 ± 0.8 kcal/mol
Barrier: 27.0 ± 0.8 kcal/mol

Reactant: N=C=NCCl.Oc1ccccc1
Product: N=C1[C@@H]2C=C[C@@](O)(C=C2)N1CCl
Reaction energy: 6.0 ± 0.8 kcal/mol
Barrier: 41.2 ± 0.8 kcal/mol

Reactant: N=C=NCCl.Oc1ccccc1
Product: N=C(/N=C/Cl)C1C=CC(O)=CC1
Reaction energy: 9.4 ± 0.8 kcal/mol
Barrier: 53.7 ± 0.8 kcal/mol

Reactant: N=C=NCCl.Oc1ccccc1
Product: OC1=C[C@H]2C=C[C@@H]1/C(=N\CCl)N2
Reaction energy: 15.5 ± 0.8 kcal/mol
Barrier: 53.9 ± 0.8 kcal/mol

Reactant: N=C=NCCl.Oc1ccccc1
Product: N=C(/N=C/Cl)C1C=CC=C(O)C1
Reaction energy: 7.1 ± 0.8 kcal/mol
Barrier: 56.1 ± 0.8 kcal/mol

Reactant: N=C=NCCl.Oc1ccccc1
Product: N=C(/N=C/Cl)[C@H]1C=CC=C[C@@H]1O
Reaction energy: 13.1 ± 0.8 kcal/mol
Barrier: 57.9 ± 0.8 kcal/mol

Reactant: N=C=NCCl.Oc1ccccc1
Product: N=C(/N=C/Cl)C1(O)C=CC=CC1
Reaction energy: 10.5 ± 0.8 kcal/mol
Barrier: 58.5 ± 0.8 kcal/mol

Reactant: N=C=NCCl.Oc1ccccc1
Product: O=C1C=CC=CC1N/C=N/CCl
Reaction energy: 0.5 ± 0.8 kcal/mol
Barrier: 63.3 ± 0.8 kcal/mol

* * *

Reactant: CN=C=N.Oc1ccccc1
Product: C/N=C(/N)C1C=CC=CC1=O
Reaction energy: -1.7 ± 0.8 kcal/mol
Barrier: 26.7 ± 0.8 kcal/mol

Reactant: CN=C=N.Oc1ccccc1
Product: CN(C#N)C1(O)C=CC=CC1
Reaction energy: 9.9 ± 0.8 kcal/mol
Barrier: 45.8 ± 0.8 kcal/mol

Reactant: CN=C=N.Oc1ccccc1
Product: C=NC(=N)C1C=CC(O)=CC1
Reaction energy: 14.5 ± 0.8 kcal/mol
Barrier: 53.8 ± 0.8 kcal/mol

Reactant: CN=C=N.Oc1ccccc1
Product: C=NC(=N)C1CC=CC=C1O
Reaction energy: 12.7 ± 0.8 kcal/mol
Barrier: 55.3 ± 0.8 kcal/mol

Reactant: CN=C=N.Oc1ccccc1
Product: C=NC(=N)C1C=C(O)C=CC1
Reaction energy: 12.7 ± 0.8 kcal/mol
Barrier: 56.8 ± 0.8 kcal/mol

Reactant: CN=C=N.Oc1ccccc1
Product: C=NC(=N)C1(O)C=CC=CC1
Reaction energy: 14.4 ± 0.8 kcal/mol
Barrier: 57.0 ± 0.8 kcal/mol

Reactant: CN=C=N.Oc1ccccc1
Product: C=NC(=N)[C@H]1C=CC=C[C@@H]1O
Reaction energy: 18.3 ± 0.8 kcal/mol
Barrier: 61.8 ± 0.8 kcal/mol

Reactant: CN=C=N.Oc1ccccc1
Product: CN=C=NC1CC=CC=C1O
Reaction energy: 13.7 ± 0.8 kcal/mol
Barrier: 67.3 ± 2.2 kcal/mol

* * *

Reactant: N=C=NCB(O)O.Oc1ccccc1
Product: N/C(=N/CB(O)O)Oc1ccccc1
Reaction energy: -19.2 ± 1.0 kcal/mol
Barrier: 35.7 ± 1.0 kcal/mol

Reactant: N=C=NCB(O)O.Oc1ccccc1
Product: N#CN(CB(O)O)C1(O)C=CC=CC1
Reaction energy: 14.5 ± 1.0 kcal/mol
Barrier: 51.3 ± 1.0 kcal/mol

* * *

Reactant: C=P.CC(=O)NCN=C=N
Product: CPO/C(C)=N\CN=C=N
Reaction energy: -15.3 ± 0.7 kcal/mol
Barrier: 35.9 ± 0.7 kcal/mol

Reactant: C=P.CC(=O)NCN=C=N
Product: CPN(CN=C=N)C(C)=O
Reaction energy: -30.2 ± 0.7 kcal/mol
Barrier: 39.1 ± 0.7 kcal/mol